Computed reactions, easiest found (gas phase, electronic energies; products in contact; ±0.8 kcal/mol)

# COP(=O)([O-])OCNC(C)=O

| product | barrier (kcal/mol) | reaction energy (kcal/mol) |
|---|---|---|
| C=N.COP(=O)([O-])OC(C)=O | 49.5 | 19.0 |
| CC(=O)NC=O.CO[PH](=O)[O-] | 78.1 | 16.1 |
| C.COP(=O)([O-])OCN=C=O | 96.6 | 18.2 |
| C=O.CC(=O)NCOP([O-])O | 100.4 | 62.5 |